Calculated reaction path (gas phase, electronic energies; ±0.8 kcal/mol)

CCCC#C[SiH2]C=C=CN → CCCC#C[SiH2]/C=C1/CN1

23
reactant, positions in Å
C -0.8 3.5 -0.9
C -1.6 2.3 -1.0
C -0.8 1.0 -1.4
C 0.1 0.7 -0.4
C 0.9 0.3 0.5
Si 2.0 -0.3 1.8
C 1.7 -2.1 2.0
C 0.8 -2.7 1.4
C -0.3 -3.2 0.7
N -0.2 -3.5 -0.7
H -0.0 3.4 -0.1
H -1.4 4.4 -0.6
H -0.3 3.7 -1.8
H -2.2 2.1 -0.1
H -2.4 2.4 -1.8
H -1.5 0.2 -1.6
H -0.3 1.2 -2.3
H 3.4 -0.0 1.4
H 1.8 0.4 3.1
H 2.4 -2.7 2.7
H -1.2 -3.2 1.1
H -0.7 -4.4 -0.8
H 0.7 -3.6 -1.0

23
transition state, 77.9 kcal/mol above the reactant
C -0.8 3.3 -0.9
C -1.7 2.1 -1.0
C -0.9 0.8 -1.3
C 0.1 0.5 -0.3
C 0.9 0.2 0.6
Si 2.1 -0.4 1.8
C 1.8 -2.2 1.9
C 0.8 -2.7 1.3
C -0.3 -2.9 0.4
N -0.3 -2.9 -1.0
H -0.1 3.2 -0.1
H -1.4 4.2 -0.6
H -0.3 3.5 -1.8
H -2.2 1.9 -0.0
H -2.4 2.2 -1.8
H -1.5 -0.0 -1.5
H -0.3 1.0 -2.3
H 3.5 -0.1 1.4
H 1.8 0.3 3.1
H 2.5 -2.8 2.5
H -1.2 -2.6 0.9
H -0.3 -4.0 0.1
H 0.7 -2.9 -1.3

23
product, 9.1 kcal/mol relative to the reactant
C -0.4 3.6 -0.6
C -1.4 2.5 -1.0
C -0.7 1.3 -1.7
C 0.2 0.6 -0.8
C 1.0 0.1 -0.0
Si 2.1 -0.7 1.2
C 1.2 -2.2 1.9
C 0.4 -2.9 1.1
C -0.6 -3.9 0.9
N -0.1 -3.0 -0.1
H 0.4 3.2 0.1
H -0.9 4.4 -0.1
H 0.2 4.0 -1.5
H -1.9 2.2 -0.2
H -2.1 2.9 -1.7
H -1.4 0.6 -2.1
H -0.1 1.7 -2.6
H 3.3 -1.1 0.5
H 2.4 0.2 2.3
H 1.4 -2.5 2.9
H -1.6 -3.7 1.4
H -0.4 -5.0 0.8
H -0.8 -2.3 -0.4

Bond lengths, start to saddle to product (Å; atoms in order): N10–H22 1.01, 1.60, 2.18; C8–N10 2.42, 2.55, 1.39; C9–H22 2.02, 1.16, 1.08


COCCC(=O)OC(=O)CCF → COCCC(=O)O.O=C=CCF

23
reactant, positions in Å
C 1.0 -0.2 0.4
C -0.4 0.3 0.3
O -0.8 1.3 0.7
O -1.2 -0.8 -0.2
C -2.6 -0.5 -0.5
O -3.4 -1.2 -0.1
C -2.8 0.7 -1.5
C 1.3 -0.8 1.8
O 2.6 -1.2 1.9
C 3.5 -0.2 2.0
C -2.0 0.5 -2.7
F -0.6 0.8 -2.5
H 1.2 -1.0 -0.3
H 1.6 0.7 0.2
H -2.5 1.6 -1.0
H -3.8 0.7 -1.7
H 1.0 0.0 2.5
H 0.6 -1.6 2.0
H 3.6 0.3 1.0
H 3.3 0.5 2.8
H 4.5 -0.7 2.3
H -2.3 1.3 -3.5
H -2.0 -0.5 -3.2

23
transition state, 39.2 kcal/mol above the reactant
C 1.1 -0.5 0.2
C -0.3 -0.1 -0.2
O -0.6 1.1 0.1
O -1.0 -0.9 -0.8
C -2.7 -0.5 -0.7
O -3.3 -1.2 0.0
C -2.7 0.7 -1.4
C 1.1 -0.8 1.7
O 2.4 -1.2 2.2
C 3.3 -0.2 2.3
C -2.0 0.9 -2.7
F -0.8 1.6 -2.6
H 1.4 -1.4 -0.3
H 1.8 0.3 -0.0
H -1.6 1.2 -0.4
H -3.7 1.2 -1.3
H 0.8 0.1 2.3
H 0.4 -1.7 1.9
H 3.5 0.3 1.4
H 2.9 0.6 3.0
H 4.2 -0.6 2.8
H -2.6 1.4 -3.4
H -1.7 -0.1 -3.1

23
product, 15.7 kcal/mol relative to the reactant
C 1.6 -0.6 0.1
C 0.4 -0.0 -0.7
O 0.3 1.3 -0.6
O -0.5 -0.7 -1.2
C -3.3 -0.5 -0.6
O -3.2 -1.5 0.1
C -3.6 0.6 -1.3
C 1.2 -0.7 1.6
O 2.3 -1.3 2.3
C 3.3 -0.4 2.6
C -2.8 1.0 -2.4
F -1.9 2.1 -2.0
H 1.8 -1.6 -0.3
H 2.4 0.1 -0.1
H -0.5 1.6 -1.1
H -4.5 1.1 -1.0
H 1.0 0.2 2.0
H 0.4 -1.4 1.7
H 3.8 -0.1 1.7
H 3.0 0.4 3.1
H 4.0 -1.0 3.2
H -3.4 1.4 -3.2
H -2.1 0.2 -2.8

Changing bonds at start, saddle and product (Å; atoms numbered as listed): O4–C5 1.39, 1.69, 2.95; C7–H15 1.09, 1.52, 3.34; O3–H15 2.35, 1.15, 0.97


NC/C(N)=C(/N)CNN → NNC[C@@H](N)[C@@]1(N)CN1

22
reactant, positions in Å
N 1.6 -1.6 2.2
C 0.6 -0.5 1.8
C 0.9 -0.1 0.4
N 2.2 0.4 0.3
C 0.1 -0.1 -0.6
N 0.6 0.4 -1.9
C -1.4 -0.4 -0.5
N -2.3 0.8 -0.6
N -2.1 1.5 -1.8
H 1.5 -1.8 3.2
H 1.4 -2.4 1.7
H 0.7 0.3 2.5
H -0.4 -0.9 1.9
H 2.6 0.6 -0.6
H 2.9 -0.2 0.9
H -0.1 0.3 -2.6
H 1.4 -0.1 -2.2
H -1.6 -0.9 0.4
H -1.7 -1.0 -1.4
H -2.0 1.4 0.2
H -1.3 2.2 -1.8
H -3.0 2.0 -2.0

22
transition state, 64.9 kcal/mol above the reactant
N 1.0 -1.7 1.7
C 0.7 -0.3 2.0
C 0.9 0.3 0.6
N 1.8 1.2 0.3
C 0.3 -0.5 -0.5
N 0.8 -0.2 -1.8
C -1.2 -0.8 -0.3
N -2.1 0.4 -0.5
N -1.8 1.2 -1.6
H 0.9 -2.2 2.6
H 0.7 -1.5 0.2
H 1.4 0.3 2.6
H -0.3 -0.0 2.3
H 1.9 1.4 -0.7
H 2.4 1.6 1.0
H 0.1 -0.0 -2.4
H 1.3 -1.0 -2.1
H -1.4 -1.2 0.6
H -1.5 -1.5 -1.1
H -1.9 1.0 0.4
H -1.1 1.9 -1.5
H -2.6 1.6 -1.9

22
product, 17.8 kcal/mol relative to the reactant
N 0.8 -1.1 1.9
C 0.2 0.3 2.0
C 1.0 -0.2 0.8
N 2.3 0.2 0.6
C 0.3 -0.7 -0.5
N 0.7 0.1 -1.6
C -1.2 -0.9 -0.4
N -1.9 0.4 -0.4
N -2.0 0.9 -1.8
H 1.6 -1.2 2.5
H 0.7 -1.8 -0.6
H 0.7 1.0 2.6
H -0.9 0.3 2.0
H 2.3 1.0 -0.0
H 2.8 0.5 1.4
H 0.1 -0.1 -2.4
H 1.7 -0.0 -1.9
H -1.4 -1.4 0.5
H -1.6 -1.5 -1.2
H -1.5 1.1 0.1
H -1.3 1.5 -2.0
H -2.9 1.4 -1.8

Bond lengths, start to saddle to product (Å; atoms in order): N1–H11 1.01, 1.56, 2.65; N1–C3 2.42, 2.26, 1.45; C5–H11 3.57, 1.24, 1.10